Isomers by computed energy, kcal/mol (gas phase, no zero-point energy; best shapes found; from a machine-learned potential, ±0.6 kcal/mol)

CCC1(C)SCC1=O < C=C(CC)C(=O)CS < C=C(CC)C1(O)CS1 < CCC1=C(CS)OC1
0.0, 6.3, 17.1, 33.0

C=C1CCCN1CSC < CCC1=[N+](C[S-])CCC1 < CSC[N+]1=C(C)CC[CH-]1 < CSCN1C[C@@H]2C[C@@]21C
0.0, 10.1, 32.7, 35.8

C=CC/C=C(\CC)CCC < C=CC/C=C(/CC)CCC < CC/C=C(\CC)[C@@H]1C[C@@H]1C
0.0, 0.2, 4.2

CC(C)=CC(C)C[SiH3] < C=C(C)C([SiH3])CCC < C[C@@H]1C[C@@H]([SiH3])C1(C)C
0.0, 2.5, 4.2